Calculated reactions, lowest barriers found (gas phase, electronic energies; products apart; ±0.6 kcal/mol)

Reactant: C#CCCN/C=C/N(C)S
Product: C#CCCNC/C=[N+](/C)[S-]
Reaction energy: -2.9 kcal/mol
Barrier: 28.7 kcal/mol

Reactant: C[C@@]1(F)CCN=N[C@H]1Cl
Product: CC1(F)C=NN=CC1.Cl
Reaction energy: 8.6 kcal/mol
Barrier: 47.0 kcal/mol

Reactant: C[C@@]1(F)CCN=N[C@H]1Cl
Product: C[C@@]1(F)CC=[NH+][N-][C@H]1Cl
Reaction energy: 4.4 kcal/mol
Barrier: 55.5 kcal/mol

Reactant: C[C@@]1(F)CCN=N[C@H]1Cl
Product: CC1=C(Cl)N=NCC1.F
Reaction energy: 10.9 kcal/mol
Barrier: 56.5 kcal/mol

Reactant: C[C@@]1(F)CCN=N[C@H]1Cl
Product: C=C1CCN=NC1Cl.F
Reaction energy: 17.4 kcal/mol
Barrier: 58.7 kcal/mol

Reactant: C[C@@]1(F)CCN=N[C@H]1Cl
Product: CC1=CCN=NC1Cl.F
Reaction energy: 11.9 kcal/mol
Barrier: 59.2 kcal/mol

Reactant: C[C@@]1(F)CCN=N[C@H]1Cl
Product: CC1(F)CCN=[NH+][C-]1Cl
Reaction energy: 10.1 kcal/mol
Barrier: 64.1 kcal/mol

Reactant: C[C@@]1(F)CCN=N[C@H]1Cl
Product: C=N/N=C(/Cl)C(C)(C)F
Reaction energy: 7.8 kcal/mol
Barrier: 112.5 kcal/mol